Easiest reactions found, calculated (gas phase, electronic energies; products apart; from a machine-learned potential)

CCS/C(O)=C(/C)CC

| product | barrier (kcal/mol) | reaction energy (kcal/mol) | kind |
|---|---|---|---|
| C=C.CCC(C)C(O)=S | 41.2 ± 0.6 | 11.8 ± 0.6 | loss of ethylene |
| CCC(C)=C=O.CCS | 47.8 ± 0.6 | 19.1 ± 0.6 |  |
| CCSC(=O)C(C)CC | 56.0 ± 0.6 | -19.0 ± 0.6 | [1,3] hydrogen shift |
| C/C=C(/C)C(O)=S.CC | 68.9 ± 2.1 | 7.3 ± 0.6 | loss of ethane |